Calculated reactions, lowest barriers found (gas phase, electronic energies; products apart; closed-shell steps only)

CC1=COCCC1N
* C/C(C=O)=C\N.C=C, energy change 0.81 ± 0.02 eV   barrier 2.10 ± 0.02 eV
* CC1=COCC=C1.N, energy change 0.64 ± 0.02 eV   barrier 3.06 ± 0.02 eV
* C=C[C@@H](N)[C@@H](C)C=O, energy change 0.36 ± 0.02 eV   barrier 3.11 ± 0.03 eV
* CC/C(N)=C(/C)C=O, energy change -0.38 ± 0.02 eV   barrier 3.41 ± 0.09 eV
* C=CC(N)/C(C)=C\O, energy change 0.46 ± 0.02 eV   barrier 3.47 ± 0.03 eV
* C[C@@]12COCC[C@@H]1N2, energy change 0.61 ± 0.02 eV   barrier 3.78 ± 0.02 eV
* CCO/C=C(/C)C=N, energy change 0.53 ± 0.02 eV   barrier 3.91 ± 0.09 eV
* C/C=C/OCCC=N, energy change 0.77 ± 0.02 eV   barrier 4.48 ± 0.03 eV


O=C1[C@H](Cl)S[C@@H]1O
* O=CC(=O)C(S)Cl, energy change 0.05 ± 0.02 eV   barrier 1.48 ± 0.02 eV
* O=C=CCl.OC=S, energy change 1.03 ± 0.02 eV   barrier 2.17 ± 0.02 eV
* O=C1S[C@@H](Cl)[C@H]1O, energy change -0.42 ± 0.02 eV   barrier 2.23 ± 0.02 eV
* [O-]/C(Cl)=C/[S+]=C/O, energy change 1.12 ± 0.02 eV   barrier 2.47 ± 0.02 eV


CC1OC(O)=C[SiH2]1
* CC(O)[SiH2]C=C=O, energy change 0.25 ± 0.02 eV   barrier 2.04 ± 0.02 eV
* CC1OC(=O)C[SiH2]1, energy change -0.59 ± 0.02 eV   barrier 2.33 ± 0.02 eV
* C[C@@H]1[SiH2][C@@H]1C(=O)O, energy change 0.05 ± 0.02 eV   barrier 2.34 ± 0.09 eV
* C[C@@H]1[SiH2][C@H]1C(=O)O, energy change -0.04 ± 0.02 eV   barrier 2.40 ± 0.09 eV
* C=C[SiH2]CC(=O)O, energy change -0.56 ± 0.02 eV   barrier 2.51 ± 0.02 eV
* CC/[SiH]=C\C(=O)O, energy change -0.03 ± 0.02 eV   barrier 2.62 ± 0.02 eV


C=C1C2=C(N)SC12
* C=C1C=C1C(N)=S, energy change -1.36 ± 0.02 eV   barrier 0.59 ± 0.02 eV
* C=C(C#CN)C=S, energy change -1.58 ± 0.02 eV   barrier 0.66 ± 0.02 eV
* CC1=C2C(=N)SC12, energy change -0.10 ± 0.02 eV   barrier 1.46 ± 0.02 eV
* C=C1[C@@H]2C(=N)S[C@H]12, energy change -1.62 ± 0.02 eV   barrier 1.69 ± 0.02 eV


CCC(CCl)COC
* C=C(CC)COC.Cl, energy change 0.77 ± 0.02 eV   barrier 2.60 ± 0.02 eV
* CCC(C)(Cl)COC, energy change -0.12 ± 0.02 eV   barrier 2.94 ± 0.03 eV
* C=C(CC)CCl.CO, energy change 0.68 ± 0.02 eV   barrier 3.06 ± 0.02 eV
* C/C=C/COC.CCl, energy change 1.08 ± 0.02 eV   barrier 4.98 ± 0.02 eV


C[C@@H](OCCO)[C@H](Cl)CF
* CC(/C=C\F)OCCO.Cl, energy change 0.72 ± 0.03 eV   barrier 2.70 ± 0.03 eV
* C/C(=C\CF)OCCO.Cl, energy change 0.55 ± 0.03 eV   barrier 2.81 ± 0.03 eV
* C=C(Cl)C(C)OCCO.F, energy change 0.43 ± 0.03 eV   barrier 2.82 ± 0.03 eV
* C/C=C(/Cl)CF.OCCO, energy change 0.77 ± 0.03 eV   barrier 2.94 ± 0.03 eV
* C=CC(Cl)CF.OCCO, energy change 0.79 ± 0.03 eV   barrier 3.08 ± 0.03 eV
* C=CO.C[C@@H](O)[C@H](Cl)CF, energy change 0.42 ± 0.03 eV   barrier 3.24 ± 0.03 eV
* C=CO[C@H](C)[C@H](Cl)CF.O, energy change 0.41 ± 0.03 eV   barrier 3.27 ± 0.03 eV